Calculated reaction energies (gas phase, electronic energies; reactants and products apart; closed-shell steps only; from a machine-learned potential, ±0.6 kcal/mol)

Reactions of CC/N=C/S.O=C1N=NC1O
1. CCNC(S)N1N=C(O)C1=O; reaction energy -24.1 kcal/mol  (addition)

* * *

Reactions of CCC[C@@](C)(O)[C@H](P)S
1. CCCC(C)(O)C=P.S; reaction energy +19.6 kcal/mol  (loss of hydrogen sulfide)
2. CCC/C(C)=C(/P)S.O; reaction energy +11.2 kcal/mol  (loss of water)
3. CCCC(C)(O)C=S.P; reaction energy +19.9 kcal/mol
4. CC/C=C(\C)C(P)S.O; reaction energy +14.5 kcal/mol  (loss of water)
5. C=C(CCC)C(P)S.O; reaction energy +15.8 kcal/mol  (loss of water)
6. CCCC(C)O.PC=S; reaction energy +24.8 kcal/mol
7. CCCC(P)C(C)=O.S; reaction energy +5.8 kcal/mol  (loss of hydrogen sulfide)
8. CCCC(C)=O.PCS; reaction energy +10.0 kcal/mol
9. CC(=O)C(P)S.CCC; reaction energy +10.4 kcal/mol

* * *

Reactions of C/C(=C(\Cl)C(C)(C)F)C(O)Cl
1. C/C(C=O)=C(\Cl)C(C)(C)F.Cl; reaction energy +8.1 kcal/mol  (loss of hydrogen chloride)
2. C=C(C)/C(Cl)=C(/C)C(O)Cl.F; reaction energy +11.7 kcal/mol  (loss of hydrogen fluoride)
3. C=C(C(Cl)=C(C)C)C(O)Cl.F; reaction energy +14.4 kcal/mol  (loss of hydrogen fluoride)